Lowest calculated barriers found (gas phase, no zero-point energy; products apart; closed-shell steps only; from a machine-learned potential, ±0.03 eV)

product, barrier, reaction energy (eV)

Reactions of C=C(C[SiH3])C(O)C(=O)C(N)N
C=C(C[SiH3])[C@@H]1O[C@]1(O)C(N)N	2.74	+0.76

Reactions of CCCCCB(C)CC
C=CCCC.CBCC	1.50	+1.41
C=CCC.CCB(C)C	4.46	+0.90